Lowest calculated barriers found (electronic energies, gas phase; reactants and products apart; closed-shell steps only)

reactant: Nc1ncoc1N
product: NC(=C=[NH2+])/N=C\[O-]
barrier: 37 ± 1 kcal/mol
reaction energy: 34 ± 1 kcal/mol

reactant: Nc1ncoc1N
product: N=C1OCN=C1N
barrier: 88 ± 1 kcal/mol
reaction energy: -6 ± 1 kcal/mol

reactant: CCC(N)N.OC=C1CC1
product: NC(N)CCC(O)C1CC1
barrier: 95 ± 1 kcal/mol
reaction energy: -31 ± 1 kcal/mol

reactant: C=CC#CO[C@@H]1C[C@H]1O
product: C=CC=C=O.OC1=CC1
barrier: 47 ± 1 kcal/mol
reaction energy: 6 ± 1 kcal/mol

reactant: C=CC#CO[C@@H]1C[C@H]1O
product: C=CC#COC(O)C=C
barrier: 59 ± 2 kcal/mol
reaction energy: -15 ± 1 kcal/mol

reactant: C=CC#CO[C@@H]1C[C@H]1O
product: C=CC(=C=O)[C@@H]1C[C@H]1O
barrier: 62 ± 1 kcal/mol
reaction energy: -43 ± 1 kcal/mol

reactant: C=CC#CO[C@@H]1C[C@H]1O
product: C=CC#COC(C)C=O
barrier: 72 ± 1 kcal/mol
reaction energy: -21 ± 1 kcal/mol

reactant: C=CC#CO[C@@H]1C[C@H]1O
product: C=CC#COC/C=C/O
barrier: 75 ± 1 kcal/mol
reaction energy: -12 ± 1 kcal/mol

reactant: C=CC#CO[C@@H]1C[C@H]1O
product: C=CC#COCCC=O
barrier: 75 ± 1 kcal/mol
reaction energy: -19 ± 1 kcal/mol